[3+2] cycloaddition, calculated reaction energy (electronic energies, gas phase; relative to the pair in contact; ±0.6 kcal/mol)

reaction energy in kcal/mol
O/C=C\B(O)O.[N-]=[N+]=[N-]>>OB(O)[C@H]1N=N[N-][C@H]1O  10
CC/C=C/O.[N-]=[N+]=[N-]>>CC[C@H]1[N-]N=N[C@@H]1O  5
O/C=C\c1ccccc1.[N-]=[N+]=[N-]>>O[C@H]1[N-]N=N[C@H]1c1ccccc1  12
C=CO.[N-]=[N+]=[N-]>>OC1C[N-]N=N1  8
C=CO.[N-]=[N+]=[N-]>>OC1CN=N[N-]1  8